Lowest calculated barriers found (electronic energies, gas phase; products apart; closed-shell steps only; machine-learned potential, ±0.6 kcal/mol)

**CCCCC(N)NO**

| product | barrier (kcal/mol) | reaction energy (kcal/mol) | kind |
|---|---|---|---|
| CCCC/C=N/O.N | 55 | 4 | loss of ammonia |
| CCCCC(=N)N.O | 62 | -36 | loss of water |
| CCC[CH-]C([NH3+])NO | 73 | 72 | [1,3] hydrogen shift |
| CCC/C=C/NO.N | 74 | 18 | loss of ammonia |